Calculated reaction energies (electronic energies, gas phase; products apart; closed-shell steps only; machine-learned potential, ±0.5 kcal/mol)

O=C(CBr)NO
* O/N=C(/O)CBr, reaction energy 6.5 kcal/mol
* ON/C(O)=C\Br, reaction energy 22.3 kcal/mol
* Br.O=C1CON1, reaction energy 32.4 kcal/mol
* CBr.O=C=NO, reaction energy 27.9 kcal/mol


NCC(=O)NO
* NC/C(O)=N\O, reaction energy 8.5 kcal/mol
* ONC1(O)CN1, reaction energy 33.7 kcal/mol
* N/C=C(/O)NO, reaction energy 22.1 kcal/mol
* NCC1(O)NO1, reaction energy 21.2 kcal/mol
* CN.O=C=[NH+][O-], reaction energy 69.5 kcal/mol
* C=N.O=CNO, reaction energy 29.5 kcal/mol


COC(=O)CC(=O)NO
* COC1(O)CC(=O)NO1, reaction energy 12.5 kcal/mol
* COC1(O)CC(=O)N1O, reaction energy 27.7 kcal/mol
* COC(=O)C/C(O)=N\O, reaction energy 8.0 kcal/mol
* CO.O=C1CC(=O)ON1, reaction energy 18.0 kcal/mol
* COC1(O)C/C(=N/O)O1, reaction energy 34.8 kcal/mol
* COC(=O)/C=C(/O)NO, reaction energy 15.6 kcal/mol
* COC(C)=O.O=C=NO, reaction energy 29.2 kcal/mol


CC(C)(C)CC(=O)NO
* CC(C)(C)C/C(O)=N\O, reaction energy 4.1 kcal/mol
* CC(C)(C)/C=C(\O)NO, reaction energy 23.4 kcal/mol
* CC(C)(C)/C=C(\[O-])[NH2+]O, reaction energy 34.8 kcal/mol


N#CCC(=O)NO
* N#CC/C(O)=N\O, reaction energy 6.8 kcal/mol
* N=C1CC(=O)NO1, reaction energy 0.5 kcal/mol
* N#C/C=C(/O)NO, reaction energy 14.6 kcal/mol
* N=C1CC(=O)N1O, reaction energy 15.4 kcal/mol
* CC#N.O=C=NO, reaction energy 25.4 kcal/mol
* N=C=CC(=O)NO, reaction energy 23.0 kcal/mol


NCCC(=O)NO
* NCC/C(O)=N\O, reaction energy 7.4 kcal/mol
* NC/C=C(\O)NO, reaction energy 21.7 kcal/mol
* ONC1(O)CCN1, reaction energy 25.8 kcal/mol
* NC/C=C(/O)NO, reaction energy 25.6 kcal/mol


C=C(C)CC(=O)NO
* CC1(C)CC(=O)NO1, reaction energy -10.7 kcal/mol
* CC1(C)CC(=O)N1O, reaction energy 1.2 kcal/mol
* C=C(C)/C=C(/O)NO, reaction energy 21.5 kcal/mol
* C=C(C)C.O=C=NO, reaction energy 29.5 kcal/mol


N#CCCC(=O)NO
* N#CCC/C(O)=N/O, reaction energy 1.4 kcal/mol
* N#CC/C=C(/O)NO, reaction energy 23.7 kcal/mol
* N=C1CCC(=O)N1O, reaction energy -7.2 kcal/mol
* CCC#N.O=C=NO, reaction energy 28.3 kcal/mol